Easiest reactions found, calculated (electronic energies, gas phase; products apart; ±0.6 kcal/mol)

Start: NC(F)C(=O)Br

| product | barrier (kcal/mol) | reaction energy (kcal/mol) |
|---|---|---|
| Br.N=CF.[C-]#[O+] | 34 | +21 |
| F.N=CC(=O)Br | 52 | +14 |
| O[C@]1(Br)N[C@@H]1F | 67 | +33 |


Start: CCO[C@H](CC)[C@@]1(F)OC1=S

| product | barrier (kcal/mol) | reaction energy (kcal/mol) |
|---|---|---|
| CCO[C@H](CC)[C@]1(F)SC1=O | 19 | -12 |


Start: C[C@@]1(N)C[C@](C)(N)O1

| product | barrier (kcal/mol) | reaction energy (kcal/mol) |
|---|---|---|
| C=C(C)N.CC(N)=O | 39 | -5 |
| CC(=N)CC(C)(N)O | 53 | -11 |
| CC1=CC(C)(N)O1.N | 71 | +25 |